Calculated reactions (gas phase, electronic energies; reactants and products apart; from a machine-learned potential)

COC(/C(Cl)=C\[OH:2])=[CH:1]/C → CO/C(=C(\Cl)C=[O:2])[CH2:1]C ([1,5] hydrogen shift): broken O2-H3; formed C1-H3; ΔE = -7.5 ± 0.6 kcal/mol, Ea = 22.4 ± 0.6 kcal/mol


CC(F)S[C:2]#[N:3].SCCCC[OH:1] → CC(F)S[C:2]([O:1]CCCCS)=[NH:3] (addition): broken O1-H4; formed O1-C2, H4-N3; ΔE = -15.0 ± 0.8 kcal/mol, Ea = 50.2 ± 0.8 kcal/mol

CC(F)S[C:2]#[N:3].OCCCC[SH:1] → CC(F)S[C:2]([S:1]CCCCO)=[NH:3] (addition): broken S1-H4; formed S1-C2, H4-N3; ΔE = -14.5 ± 0.8 kcal/mol, Ea = 50.4 ± 0.9 kcal/mol


C[C@@H]([C@H](C)CO[BH2:1])[CH:2]=[O:3] → C[C@H]1[C@H](C)CO[BH:1][O:3][CH2:2]1 (rearrangement): broken B1-H4; formed B1-O3, C2-H4; ΔE = -44.3 ± 0.6 kcal/mol, Ea = 16.6 ± 0.6 kcal/mol

B[O:1][CH2:2][C@@H:3](C)[C@H](C)C=O → B[OH:1].CC(C=O)[C:3](C)=[CH2:2] (fragmentation): broken O1-C2, C3-H4; formed O1-H4; ΔE = 12.2 ± 0.6 kcal/mol, Ea = 72.8 ± 0.6 kcal/mol

BOC[C@@H](C)[C@H:1]([CH3:2])[CH:3]=O → BOCC(C)[CH:1]=[CH2:2].O=[CH2:3] (loss of formaldehyde): broken C1-C3, C2-H4; formed C3-H4; ΔE = 31.6 ± 0.6 kcal/mol, Ea = 79.9 ± 0.7 kcal/mol

BOC[C@@H](C)[C@H:1]([CH3:2])[CH:3]=O → BOCC(C)[CH:1]=[C:3]=O.[CH4:2] (loss of methane): broken C1-C2, C3-H4; formed C2-H4; ΔE = 19.6 ± 0.6 kcal/mol, Ea = 87.6 ± 0.6 kcal/mol

BOC[C@@H:1](C)[C@H:2](C)[CH:3]=[O:4] → BOC/[C:1](C)=[CH:2]/C.[CH:3][OH:4] (fragmentation): broken C1-H5, C2-C3; formed O4-H5; ΔE = 86.7 ± 0.6 kcal/mol, Ea = 89.6 ± 0.6 kcal/mol


CCN(C(Br)C(S)=[CH2:1])[SH:2] → CCN(C(Br)C(=[SH+])[CH3:1])[S-:2] ([1,5] hydrogen shift): broken S2-H3; formed C1-H3; ΔE = 25.5 ± 2.1 kcal/mol, Ea = 34.9 ± 0.6 kcal/mol

CCN(C(Br)[C:2](S)=[CH2:1])[SH:3] → CCN1[C@H](Br)[C@@H:2](S)[CH2:1][S:3]1 (rearrangement): broken S3-H4; formed C1-S3, C2-H4; ΔE = -14.4 ± 0.6 kcal/mol, Ea = 57.8 ± 2.1 kcal/mol

CCN(S)C(Br)C(=[CH2:1])[SH:2] → CCN(S)C(Br)C([CH3:1])=[S:2] ([1,3] hydrogen shift): broken S2-H3; formed C1-H3; ΔE = -2.3 ± 0.6 kcal/mol, Ea = 58.3 ± 0.7 kcal/mol


O=CC1=C2[C@H](Cl)O[C@H:1]2[CH2:2]1 → O=CC(C1=[CH:1]OC1Cl)=[CH2:2] (ring opening): broken C1-C2; ΔE = -32.7 ± 0.6 kcal/mol, Ea = 22.0 ± 0.6 kcal/mol

O=CC1=[C:1]2[C@H](Cl)[O:2][C@H:3]2[CH2:4]1 → O=CC1=[CH:4][CH2:3][C@@:1]12[C@H](Cl)[O:2]2 (rearrangement): broken O2-C3, C4-H5; formed C1-O2, C3-H5; ΔE = -27.2 ± 0.6 kcal/mol, Ea = 56.1 ± 0.6 kcal/mol


C=C1CC([OH:1])=[N:2]C1C → C=C1CC(=[O:1])[NH:2]C1C ([1,3] hydrogen shift): broken O1-H3; formed N2-H3; ΔE = -11.1 ± 0.6 kcal/mol, Ea = 39.9 ± 0.6 kcal/mol

C=C1CC(O)=[N:1][CH:2]1[CH3:3] → C=C(CC(O)=[NH:1])[CH:2]=[CH2:3] (rearrangement): broken N1-C2, C3-H4; formed N1-H4; ΔE = 11.1 ± 0.6 kcal/mol, Ea = 78.0 ± 0.6 kcal/mol

C=C1C(C)N=[C:2]([OH:3])[CH2:1]1 → C=C(C(C)N=[C:2]=[O:3])[CH3:1] (rearrangement): broken C1-C2, O3-H4; formed C1-H4; ΔE = -0.2 ± 0.6 kcal/mol, Ea = 81.3 ± 0.6 kcal/mol

C=C1[CH2:1]C(O)=N[CH:2]1[CH3:3] → C=C1[CH:1]=C(O)N=[CH:2]1.[CH4:3] (loss of methane): broken C1-H4, C2-C3; formed C3-H4; ΔE = 21.6 ± 0.6 kcal/mol, Ea = 83.2 ± 0.6 kcal/mol

CC1[C:2](=[CH2:1])CC([OH:3])=[N:4]1 → C[C@H]1[C@:2]2([CH3:1])CC(=[O:3])[N:4]12 (rearrangement): broken O3-H5; formed C1-H5, C2-N4; ΔE = 25.3 ± 0.6 kcal/mol, Ea = 86.0 ± 0.7 kcal/mol

C[CH:2]1N=C(O)CC1=[CH2:1] → C[C:2]1=C([CH3:1])CC(O)=N1 ([1,3] hydrogen shift): broken C2-H3; formed C1-H3; ΔE = -5.5 ± 0.6 kcal/mol, Ea = 105.7 ± 2.1 kcal/mol


CC[C@@](C)(Cl)[C@@H:1]([OH:2])[F:3] → CCC(C)(Cl)[CH:1]=[O:2].[FH:3] (loss of hydrogen fluoride): broken C1-F3, O2-H4; formed F3-H4; ΔE = 12.6 ± 0.6 kcal/mol, Ea = 47.3 ± 0.6 kcal/mol


CC1CCC([CH2:1][NH2:2])=C1[OH:3] → CC1CCC(=[CH2:1])C1=[O:3].[NH3:2] (loss of ammonia): broken C1-N2, O3-H4; formed N2-H4; ΔE = 6.8 ± 0.6 kcal/mol, Ea = 30.4 ± 0.6 kcal/mol

CC1CC[C:1](C[NH2:2])=[C:3]1O → C[C@@H]1CC[C@:1]2(C[NH:2]2)[C@@H:3]1O (rearrangement): broken N2-H4; formed C1-N2, C3-H4; ΔE = 20.2 ± 0.6 kcal/mol, Ea = 90.2 ± 0.6 kcal/mol

C[CH:1]1CCC(CN)=[C:2]1[OH:3] → C[CH2:1]CCC(CN)=[C:2]=[O:3] (rearrangement): broken C1-C2, O3-H4; formed C1-H4; ΔE = 18.5 ± 0.6 kcal/mol, Ea = 90.6 ± 0.6 kcal/mol